Easiest reactions found, calculated (electronic energies, gas phase; products apart; closed-shell steps only; machine-learned potential, ±0.6 kcal/mol)

C[C@H]1N(C(=O)O)[C@@]1(C)O

| product | barrier (kcal/mol) | reaction energy (kcal/mol) | kind |
|---|---|---|---|
| CC(=O)C(C)N=C(O)O | 13.1 | -8.3 |  |
| CC(=O)C(C)NC(=O)O | 25.8 | -27.1 |  |
| C=C(O)C(C)N=C(O)O | 29.8 | +4.9 |  |
| C[C@H]1OC(O)=N[C@@]1(C)O | 44.3 | -9.9 | [1,3] shift of a group |
| C=CC(C)(O)N=C(O)O | 55.6 | +4.6 |  |

* * *

C[C@H](O)C#C[C@@H](N=O)NN

| product | barrier (kcal/mol) | reaction energy (kcal/mol) | kind |
|---|---|---|---|
| CC(O)C#C/C=N/O.N=N | 35.9 | +2.4 |  |
| CC(O)C#C/C(N[O-])=[NH+]/N | 48.8 | -9.8 | [1,2] hydrogen shift |

* * *

CSC1=CCN1

| product | barrier (kcal/mol) | reaction energy (kcal/mol) | kind |
|---|---|---|---|
| C=CC(=N)SC | 27.6 | -22.6 | ring opening |
| C[NH+]1CC=C1[S-] | 68.5 | +7.2 | [1,3] shift of a group |

* * *

CC(N)C(C)(C)OC(=S)CN

| product | barrier (kcal/mol) | reaction energy (kcal/mol) | kind |
|---|---|---|---|
| C=N.CC(N)C(C)(C)OC=S | 106.7 | +26.6 |  |
| CC(C)OC(=S)CN.CC=N | 111.2 | +15.4 |  |